Calculated reactions, lowest barriers found (electronic energies, gas phase; products apart; closed-shell steps only; machine-learned potential)

C=C/C=C(/Br)NC
  C/C=C\C(Br)=N\C   activation energy 25.3 ± 0.5 kcal/mol   ΔE = -8.9 ± 0.5 kcal/mol  ([1,5] hydrogen shift)
  Br.C=CC=C=NC   activation energy 33.9 ± 0.6 kcal/mol   ΔE = 21.4 ± 0.6 kcal/mol  (loss of hydrogen bromide)
  C=[NH+][C-](Br)/C=C\C   activation energy 34.5 ± 0.5 kcal/mol   ΔE = 25.3 ± 0.5 kcal/mol  ([1,6] hydrogen shift)
  CNC1(Br)C=CC1   activation energy 49.8 ± 0.5 kcal/mol   ΔE = 6.5 ± 0.5 kcal/mol  (ring closure (ring of 4))
  CC/C=C\C(=N)Br   activation energy 61.0 ± 0.5 kcal/mol   ΔE = -12.9 ± 0.5 kcal/mol  ([1,5] shift of a group)

O=C(C[SiH3])C1=NC1
  C=C(O[SiH3])C1=NC1   activation energy 32.4 ± 0.6 kcal/mol   ΔE = -13.0 ± 0.5 kcal/mol  ([1,3] shift of a group)
  C=C([O-])C1=[N+]([SiH3])C1   activation energy 44.7 ± 0.5 kcal/mol   ΔE = 31.8 ± 0.5 kcal/mol  ([1,4] shift of a group)
  C=C1N[SiH2]CC1=O   activation energy 45.4 ± 2.1 kcal/mol   ΔE = -61.4 ± 0.5 kcal/mol
  O=C1C[SiH2]N2CC12   activation energy 59.6 ± 0.7 kcal/mol   ΔE = -40.8 ± 0.5 kcal/mol
  O/C(=C\[SiH3])C1=NC1   activation energy 63.5 ± 0.5 kcal/mol   ΔE = 4.2 ± 0.5 kcal/mol  ([1,3] hydrogen shift)
  O/C(C[SiH3])=C1C=N\1   activation energy 84.4 ± 0.5 kcal/mol   ΔE = 25.2 ± 0.5 kcal/mol  ([1,5] hydrogen shift)

CC1=C(OCS)C/C1=C\O
  C=S.CC1=C(O)C/C1=C\O   activation energy 45.8 ± 0.7 kcal/mol   ΔE = 17.7 ± 0.7 kcal/mol
  C/C(C=C=O)=C(/C)OCS   activation energy 78.0 ± 0.7 kcal/mol   ΔE = -12.5 ± 0.7 kcal/mol
  CC1=C(OCS)C=C1CO   activation energy 86.7 ± 0.7 kcal/mol   ΔE = 38.1 ± 0.7 kcal/mol  ([1,3] hydrogen shift)

CC(=O)NOc1ccccc1
  C/C(O)=N\Oc1ccccc1   activation energy 42.6 ± 0.8 kcal/mol   ΔE = 3.7 ± 0.8 kcal/mol  ([1,3] hydrogen shift)
  C=C(O)NOc1ccccc1   activation energy 70.7 ± 0.8 kcal/mol   ΔE = 21.8 ± 0.8 kcal/mol  ([1,3] hydrogen shift)
  C=C1NOC2(C=CC=CC2)O1   activation energy 74.2 ± 0.8 kcal/mol   ΔE = 42.6 ± 0.8 kcal/mol
  C.O=C=NOc1ccccc1   activation energy 81.4 ± 0.8 kcal/mol   ΔE = 26.3 ± 0.8 kcal/mol  (loss of methane)